Isomers by computed energy, kcal/mol (gas phase, electronic energies; best shapes found; ±0.6 kcal/mol)

isomer,energy
C[C@H]1C=C[C@H](N)[C@H]1C=O,0.0
C[C@H]1C=C[C@H](N)/C1=C/O,7.0
C[C@H]1C=C[C@@H]2N[C@]12CO,17.2
C[C@H]1C[C@@H]2N[C@@H]2/C1=C/O,17.5
CC(/C=C\O)/C=C\C=N,19.8
C[C@H]1C[C@H]2[C@H](N)[C@@]12C=O,23.7

---

isomer,energy
C=C1CCC(=O)N1,0.0
C=C1CCC(O)=N1,12.2
C=C(CC)N=C=O,13.1
CC1=NC(O)=CC1,16.3